Reactions found by calculation (gas phase, electronic energies; products apart; machine-learned potential)

O=C(F)[C:2](N1CC1)([CH3:1])[F:3] → O=C(F)[C:2](N1CC1)=[CH2:1].[FH:3] (loss of hydrogen fluoride): broken C1-H4, C2-F3; formed F3-H4; barrier 200 ± 3 kJ/mol; ΔE = 76 ± 3 kJ/mol

C[C:1](F)(C(F)=[O:2])[N:3]1C[CH2:4]1 → C/[C:1](F)=C(\F)[OH:2].C1[N:3]=[CH:4]1 (fragmentation): broken C1-N3, C4-H5; formed O2-H5; barrier 337 ± 3 kJ/mol; ΔE = 237 ± 3 kJ/mol

C[C:1](F)(C(F)=[O:2])[N:3]1C[CH2:4]1 → C/[C:1](F)=C(/F)[OH:2].C1[N:3]=[CH:4]1 (fragmentation): broken C1-N3, C4-H5; formed O2-H5; barrier 338 ± 3 kJ/mol; ΔE = 247 ± 3 kJ/mol

C[C:1](F)([C:2](=O)[F:3])[N:4]1C[CH2:5]1 → C/[C:1](F)=[N:4]/C[CH2:5][F:3].[O+]#[C-:2] (loss of carbon monoxide): broken C1-C2, C2-F3, N4-C5; formed F3-C5; barrier 341 ± 9 kJ/mol; ΔE = -23 ± 3 kJ/mol